Loss of acetic acid, calculated barrier and reaction energy (gas phase, electronic energies; products apart; closed-shell steps only; ±0.04 eV)

(barrier, reaction energy; eV)
CC(=O)OC(C#N)CC(F)(F)F | CC(=O)O.N#C/C=C/C(F)(F)F | 2.13 | 0.54
CC(=O)OCC(C#N)CN | C=C(C#N)CN.CC(=O)O | 2.16 | 0.60
CC(=O)OC(C#N)CC(C)(C)C | CC(=O)O.CC(C)(C)/C=C\C#N | 2.29 | 0.44
CC(=O)NC(C#N)CC(=O)O | CC(=O)/N=C\C#N.CC(=O)O | 4.78 | 1.40